Easiest reactions found, calculated (electronic energies, gas phase; products apart; closed-shell steps only; from a machine-learned potential)

product, barrier, reaction energy (kcal/mol)

Reactions of CC#CC1=CN(C)OC1
CC#CC(C=O)/C=N\C	45.3 ± 2.1	-27.5 ± 0.6
C=C=C=C1CON(C)C1	77.7 ± 0.6	14.1 ± 0.6

Reactions of COc1noc(=O)n1Cl
Cn1oc(=O)n(Cl)c1=O	60.9 ± 0.6	-16.2 ± 0.6
Cl/N=C1/NCO1.O=C=O	65.1 ± 0.6	-26.6 ± 0.6
C=O.O=c1oncn1Cl	117.2 ± 2.1	17.8 ± 0.6

Reactions of C[C@@]1(Cl)O[C@@H]2[C@@H](C=S)[C@@H]21
C/C(Cl)=C/C(C=O)C=S	45.8 ± 2.1	-23.8 ± 0.6

Reactions of CCC(=S)C1CC(O)=C1O
CCC(=[SH+])C1CC(O)=C1[O-]	25.7 ± 0.7	25.3 ± 0.7
C=C(O)/C(O)=C/C(=S)CC	31.4 ± 0.7	-23.0 ± 0.7
CC[C@@]1(S)[C@@H]2CC(=O)[C@@]21O	39.5 ± 0.7	-0.5 ± 0.7
CCC(=S)C(C)C(O)=C=O	79.2 ± 0.7	-1.2 ± 0.7
CCC(=S)CCC(O)=C=O	79.5 ± 0.7	1.0 ± 0.7

Reactions of C=C=C(C=C)C(=O)O
C=CC#CC.O=C=O	44.2 ± 0.3	-7.3 ± 0.3
C#CC(C=C)=C(O)O	50.6 ± 0.5	17.6 ± 0.3
C=C=C=CC.O=C=O	54.3 ± 0.3	3.2 ± 0.3
C=C=CC=C.O=C=O	67.5 ± 0.4	-5.4 ± 0.3
C=C=C1CCOC1=O	80.7 ± 0.3	-4.7 ± 0.3

Reactions of CC(C)=C(C)SC#CF
C=C(C)/C(C)=[S+]\[C-]=C\F	31.2 ± 0.7	8.5 ± 0.6

Reactions of CP[C@@H](C)[C@@H](C)/N=C/C=O
C[C@@H]1[C@H](C)P(C)N1/C=C\O	46.5 ± 0.7	-1.5 ± 0.7
C[C@H]1N[C@H](C=O)P(C)[C@H]1C	47.4 ± 0.7	-16.0 ± 0.7

Reactions of C=C[C@@H](CCl)[C@@](C)(CN)OC
C=CC(=C)C(C)(CN)OC.Cl	55.3 ± 0.8	12.6 ± 0.8
C[C@H]1CO[C@](C)(CN)[C@@H]1CCl	89.4 ± 0.8	-25.3 ± 0.8
C=C/C(CCl)=C(\C)OC.CN	103.6 ± 0.8	16.9 ± 0.8

Reactions of C[C@@H]1CCC[C@@]1(F)Cl
CC1=C(F)CCC1.Cl	50.7 ± 0.6	18.8 ± 0.6
CC1CCC=C1F.Cl	52.2 ± 0.6	21.1 ± 0.6
CC1CCC=C1Cl.F	67.0 ± 0.6	15.0 ± 0.6
C[C@@H]1CC[C@@H](Cl)[C@H]1F	72.5 ± 0.6	4.2 ± 0.6
C[C@@]1(F)CCC[C@@H]1Cl	82.3 ± 0.6	-0.3 ± 0.6

Reactions of C[C@@H](CCl)[C@@](O)(Cl)C(Cl)=C=O
CC(CCl)C(=O)C(Cl)=C=O.Cl	29.1 ± 0.8	2.7 ± 0.8
CC(CCl)C(=O)Cl.OC#CCl	55.9 ± 0.8	40.9 ± 0.8
C[C@@H](CCl)[C@]1(Cl)OC(=O)[C@@H]1Cl	60.5 ± 0.8	-14.6 ± 0.8
C[C@@]1(CCl)[C@@](O)(Cl)[C@]1(Cl)C=O	62.3 ± 2.1	5.8 ± 0.8
C=C(C)C(O)(Cl)C(Cl)=C=O.Cl	63.0 ± 0.8	18.9 ± 0.8
CC(CCl)C(=O)Cl.O=C=CCl	65.6 ± 0.8	9.2 ± 0.8
C=CCCl.O=C/C(Cl)=C(/O)Cl	69.0 ± 0.8	19.9 ± 0.8
C[C@@H](CCl)[C@]1(Cl)OC(O)=C1Cl	72.2 ± 0.8	13.0 ± 0.8
CCCCl.O=C=C(Cl)C(=O)Cl	87.0 ± 0.8	5.2 ± 0.8

Reactions of OC1=NP(O)COC1Cl
[O-]P1COC(Cl)C(O)=[NH+]1	43.8 ± 0.6	21.5 ± 0.6
COC(Cl)/C(O)=N\P=O	72.1 ± 0.6	5.0 ± 0.6
O=C=NP(O)COCCl	85.1 ± 0.6	-6.9 ± 0.6
COC(Cl)C(=O)/N=P\O	86.7 ± 0.6	6.3 ± 0.6

Reactions of O=NCC1=C(Br)CC1
C=C1CCC1(Br)N=O	22.8 ± 0.6	-1.1 ± 0.6
C=C(Br)C(=C)CN=O	36.1 ± 0.6	-3.8 ± 0.6
[O-]/[NH+]=C\C1=C(Br)CC1	48.4 ± 0.6	-10.8 ± 0.6
ON1CC12CC=C2Br	56.3 ± 0.6	10.3 ± 0.6
Br[C@@]12CC[C@@H]1C=NO2	58.7 ± 0.6	-30.5 ± 0.6
C=C=C(Br)CCN=O	61.3 ± 0.6	8.1 ± 0.6